Computed reactions, easiest found (gas phase, electronic energies; relative to separate molecules; products apart, ions in contact; closed-shell steps only; machine-learned potential)

product, barrier, reaction energy (kJ/mol)

**C[SiH](O)SN.OCC12[CH-][S+]1O2**
C[Si](O)(O/C(=C\S)CO)SN	118 ± 3	-345 ± 3
C[Si@@](O)(OC[C@]12[CH-][S+]1O2)SN.[H][H]	135 ± 3	-104 ± 3

**CC1(S)C=C1C(=O)C(=O)P**
CC(=S)C=C=C(O)C(=O)P	88 ± 3	-85 ± 3
C=C(C(=O)C(=O)P)C(C)=S	160 ± 3	-149 ± 3
C[C@@]12C=C1C(=O)[C@](O)(P)S2	199 ± 9	+15 ± 3
CC1(S)C=C1C(=O)C(O)=P	210 ± 3	-9 ± 3

**CC1C(=O)N1N=C=O**
C/C=C1/N=NC(=O)O1	41 ± 2	-145 ± 2
C/C=C1\N=NC(=O)O1	53 ± 2	-141 ± 2
C/C=N\C(=O)N=C=O	97 ± 3	-255 ± 2
C/C=N/C(=O)N=C=O	98 ± 3	-262 ± 2
C=CC(=O)/N=N\C=O	179 ± 3	-16 ± 2

**N/C=C1\CCCS1**
N=CC1=CCCS1.[H][H]	273 ± 2	+127 ± 2
N=CC1CCCS1	283 ± 2	-4 ± 2
C=CCC(=S)CN	332 ± 2	+86 ± 2
C=CSC(=C)CN	338 ± 9	+104 ± 2
C=C(C=N)SCC	343 ± 2	+65 ± 2

**FC(Br)OC1=CCC1**
C=CC(=C)OC(F)Br	151 ± 2	-35 ± 2

**CC/C(C)=C(/F)C(C)Cl**
C/C=C(F)/C(C)=C/C.Cl	166 ± 3	+57 ± 3
C=C(CC)/C(F)=C/C.Cl	202 ± 3	+65 ± 3
C/C=C(C)/C(F)=C\C.Cl	206 ± 3	+72 ± 3
CC/C(C)=C(/F)CCCl	303 ± 3	0 ± 3
CCC(C)=C=C(C)Cl.F	306 ± 3	+99 ± 3
C.C=C(C)/C(F)=C(/C)Cl	342 ± 9	+89 ± 3
C.C=C(C)/C(F)=C(\C)Cl	351 ± 9	+93 ± 3

**C=C=C(OC)C(=S)CC**
C#C/C(OC)=C(\S)CC	136 ± 3	+15 ± 3
C=C/C([O+]=C)=C(\[S-])CC	173 ± 3	+82 ± 9
C=O.CC#CC(=S)CC	217 ± 3	+37 ± 3
C=C=C=C(S)CC.C=O	244 ± 3	+92 ± 3
C#C/C(OC)=C(/S)CC	250 ± 3	+9 ± 3
C=C=C(OC)/C(S)=C/C	270 ± 3	+12 ± 3

**CP[C@@]12C(=O)[C@@H]1[C@@H]2C**
C/C=C\C(=O)C#[PH]C	167 ± 2	+100 ± 2
C/C=C\C(=C=O)PC	170 ± 3	-92 ± 2
C/C=C(\C=C=O)PC	185 ± 2	-86 ± 2
C/P=C1\C(O)=CC1C	210 ± 2	-33 ± 2
CPC1=C(C=O)C1C	315 ± 2	+37 ± 2

**CC(=O)/[O+]=C(\C)CC(F)(F)F**
CC1=[O+]CC(CC(F)(F)F)O1	188 ± 3	-61 ± 3
CC#[O+].CCC(=O)C(F)(F)F	253 ± 3	+42 ± 3

**C=CN/C=C(/CBr)CC(C)C**
CC(C)CC1(CBr)[CH-][NH+]=CC1	302 ± 3	+98 ± 3

**C=CC/C(OC)=C(\Cl)CC**
C/C=C(\Cl)[C@@]1(OC)C[C@@H]1C	259 ± 3	+15 ± 3
CC[C@@]1(Cl)C[C@@H]2C[C@@]21OC	266 ± 9	+30 ± 3
C=CCC(=O)C(C)(Cl)CC	304 ± 3	-106 ± 3
C=CC=C=C(Cl)CC.CO	314 ± 3	+111 ± 3
CC[C@@H](Cl)[C@@]1(OC)C=CC1	356 ± 9	+27 ± 3

**NCC(N)(CS)NO**
N.NC/C(CS)=N/O	236 ± 2	+27 ± 2
NCC(N)(CS)[NH2+][O-]	266 ± 2	+67 ± 2
N/C=C(\N)CS.NO	286 ± 2	+80 ± 2
NCC(N)(S)CNO	292 ± 2	+25 ± 2